[1,4] hydrogen shift, calculated (gas phase, electronic energies; closed-shell steps only; from a machine-learned potential)

(barrier, reaction energy; kJ/mol)
- NPN1C=C(O)OC1=C=O → N/P=[n+]1/cc(O)o/c1=C\[O-]: 41 ± 3, -62 ± 3
- N/C(=N\O)C(N)(O)O → N/C(=[NH+]\O)C(N)([O-])O: 111 ± 2, +106 ± 2
- N#C/C=C/C=[N+]=[N-] → N#CC=C=CN=N: 263 ± 2, +114 ± 2
- C/C=C(\C)N(C)N → CC/C(C)=[N+](\C)[NH-]: 293 ± 2, +41 ± 2
- CC1=C(N=N)CNC1 → CC1=C([N-]N)C=[NH+]C1: 297 ± 9, +128 ± 9
- C=CS(C)=O → C=S(=O)=CC: 300 ± 2, +177 ± 1